Computed reactant, transition state and product (gas phase, electronic energies; machine-learned potential, ±3 kJ/mol)

O=C(O)[C@H]1O[C@@H]1C(F)(F)F → O=C1O[C@@H]1[C@H](O)C(F)(F)F

13
reactant, positions in Å
C -0.527 -0.586 0.080
O 0.803 -0.823 0.561
C 0.507 0.446 0.007
C -0.900 -1.315 -1.181
O -1.999 -1.259 -1.645
O 0.105 -1.995 -1.745
C 0.508 1.590 0.986
F -0.093 2.647 0.441
F 1.757 1.941 1.293
F -0.123 1.282 2.114
H -1.297 -0.517 0.835
H 0.980 0.681 -0.941
H 0.866 -1.960 -1.147

13
transition state, 176 kJ/mol above the reactant
C -0.743 -0.522 -0.077
O 1.005 -0.855 0.485
C 0.437 0.341 -0.073
C -0.871 -1.337 -1.298
O -1.946 -0.922 -1.771
O 0.056 -2.066 -1.662
C 0.521 1.472 0.928
F -0.165 2.511 0.461
F 1.783 1.841 1.108
F 0.011 1.123 2.103
H -1.407 -0.580 0.772
H 0.848 0.624 -1.037
H 1.058 -1.501 -0.284

13
product, 65 kJ/mol relative to the reactant
C -0.720 -0.598 -0.213
O 1.469 -0.638 0.732
C 0.564 0.159 0.015
C -0.901 -1.391 -1.408
O -1.506 -0.209 -1.459
O -0.734 -2.344 -2.091
C 0.320 1.398 0.861
F -0.574 2.184 0.257
F 1.436 2.094 1.033
F -0.162 1.080 2.063
H -1.350 -0.767 0.651
H 0.962 0.503 -0.942
H 1.782 -1.342 0.159

Bond lengths, start to saddle to product (Å; atoms in order): C1–O2 1.43, 1.87, 2.38; O6–H13 0.97, 1.80, 3.52; C1–O5 2.37, 2.12, 1.52; O2–H13 2.05, 1.01, 0.96